Addition, calculated (gas phase, no zero-point energy; relative to separate molecules; closed-shell steps only; ±0.8 kcal/mol)

reaction energy in kcal/mol
C1=CC(c2ccco2)CC1.C=[O+][O-] → OOCc1ccoc1C1C=CCC1: -53
COCC1C=CCC1.[N-]=[N+]=N → COC[C@H]1CCC[C@H]1N=[N+]=[N-]: -20
C=P.C[Si](C)(C)C1C=CCC1 → C=P[C@H]1CC[C@H]([Si](C)(C)C)C1: -25
Br.CC(C)(C)C1C=CCC1 → CC(C)(C)[C@H]1CCC[C@@H]1Br: -20
O/C=C(\F)Cl.SC1=NS1 → O=C[C@](F)(Cl)N1S[C@H]1S: -29
Fc1ccc(C2C=CCC2)cc1.O=[O+][O-] → OOOc1cc(C2C=CCC2)ccc1F: -41
C#N.CC(=O)C1C=CCC1 → CC(=O)[C@H]1CC=C[C@H]1C=N: -10
CS.OCCC1C=CCC1 → CS[C@H]1CCC[C@H]1CCO: -22
CC(C)(O)CF.O=c1[nH]c(F)co1 → CC(C)(CF)OC1(O)NC(F)=CO1: 10
Clc1ccc(C2C=CCC2)cc1.F → F[C@H]1CC[C@@H](c2ccc(Cl)cc2)C1: -14
C#N.N#Cc1ccc(C2C=CCC2)cc1 → C=N[C@H]1C=CC[C@H]1c1ccc(C#N)cc1: -2
C/C(S)=N/C#N.S=c1cn[nH]o1 → C/C(S)=N/C(=N)SC1=C=NNO1: 41
CC1C=CCC1.Nc1ccccc1 → CC1=C[C@H]([C@@H]2CC=CC=C2N)CC1: 6
C1=CC(C2CC2)CC1.c1c[nH]cn1 → C1=NC([C@H]2CC[C@@H](C3CC3)C2)N=C1: -8
CC(=O)O.ClC1C=CCC1 → CC(=O)O[C@H]1CCC[C@H]1Cl: -14